Isomers by computed energy, kcal/mol (gas phase, no zero-point energy; best shapes found)

C=C(F)SCC(C)=O  0.0
C=C1CSC(F)CO1  2.5 ± 0.6
C=C(C)OCC(F)=S  11.6 ± 0.6
C/C([O-])=C/[S+]=C(\C)F  25.0 ± 0.6
C/C([O-])=C/[S+]1CC1F  38.8 ± 0.6

Cc1ccc(NC(N)=S)cc1  0.0
Cc1ccc(/N=C(\N)S)cc1  12.3 ± 0.8
Cc1ccc(NC(=N)S)cc1  14.1 ± 0.8
Cc1ccc(/N=C(/[NH3+])[S-])cc1  28.1 ± 0.8
CC1=CC/C(=N/C(N)=S)C=C1  28.6 ± 0.8
Cc1ccc([NH2+]C(=N)[S-])cc1  30.2 ± 0.8
CC1=CC/C(=[NH+]\C(=N)[S-])C=C1  46.1 ± 0.8

CC(=O)ONC(=S)Nc1ccncc1  0.0
CC(=O)O/N=C(/S)Nc1ccncc1  7.8 ± 1.0
CC(=O)O[NH2+]/C([S-])=N/c1ccncc1  24.5 ± 1.0

C=C([SiH3])C=C=S  0.0
[SiH3]C1=CC(=S)C1  1.8 ± 0.4
S=C1C[C@@H]2[SiH2][C@H]12  8.4 ± 0.4
[SiH3]C1[C@@H]2C(=S)[C@@H]12  23.7 ± 0.4
[SiH3]C1=CC(S)=C1  39.9 ± 0.4